Easiest reactions found, calculated (gas phase, no zero-point energy; relative to separate molecules; ±0.5 kcal/mol)

**C=C=CS(C)=O.O**
  [CH2-]/C(O)=C/[S+](C)O   energy change -7.4 kcal/mol; activation energy 20.4 kcal/mol
  C/C(O)=C\S(C)=O   energy change -32.2 kcal/mol; activation energy 53.1 kcal/mol
  C=CC(O)S(C)=O   energy change -28.6 kcal/mol; activation energy 60.8 kcal/mol

**C=C/C(=N/C)C1=C[SiH2]1**
  C=C/C(N=C)=C1/C[SiH2]1   energy change 2.6 kcal/mol; activation energy 35.5 kcal/mol